Calculated barriers (gas phase, electronic energies; relative to separate molecules; closed-shell steps only)

reaction, barrier (kJ/mol)
BC.N#Cc1cccs1>>CBN=C=C1CC=CS1  152 ± 3
BC.N#Cc1cccs1>>CBC1C=CSC1=C=N  224 ± 3
BC.N#Cc1cccs1>>BC[S+]1CC=C[C-]1C#N  248 ± 9
BC.N#Cc1cccs1>>BCC1C=CSC1=C=N  297 ± 9
CN(C)C.COC(=O)C#N>>COC(C#N)(OC)N(C)C  259 ± 3
CN(C)C.COC(=O)C#N>>C/N=C(/C(=O)OC)N(C)C  291 ± 3
CN(C)C.COC(=O)C#N>>COC([O-])=C=[NH+]CN(C)C  308 ± 3
CN(C)C.COC(=O)C#N>>C[N+](C)(C)C1(O)[C-]=NCO1  362 ± 3
CN(C)C.COC(=O)C#N>>COC1(O)C[N+]1(C)C.[C-]#N  400 ± 3
C=CC#N.CS>>CSCC=C=N  172 ± 2
C=CC#N.CS>>CSC(C)C#N  175 ± 9
C=CC#N.CS>>CSCCC#N  195 ± 2
C=CC#N.CS>>C=CC(=N)SC  205 ± 2
C=CC#N.CS>>N=C=CCCS  339 ± 2
CCC(C)(F)C(=N)O>>CCC(C)(F)C(N)=O  149 ± 2
CCC(C)(F)C(=N)O>>CCC(C)(F)C#N.O  293 ± 2
CCC(C)(F)C(=N)O>>CCC(C)(O)C(=N)F  396 ± 2
C=P.COC#N>>C=PC(=N)OC  117 ± 2
C=P.COC#N>>COC12C[PH]1=N2  147 ± 2
C=P.COC#N>>C=P/N=C/OC  180 ± 2
C=P.COC#N>>CCPN=C=O  180 ± 2
C=P.COC#N>>CPCN=C=O  205 ± 9
C=P.COC#N>>CCPOC#N  236 ± 2
B1CC=C=CN1.N=N/C=N/O>>N=N/C=[N+](/O)[BH-]1CC=C=CN1  27 ± 3
B1CC=C=CN1.N=N/C=N/O>>N=N[C@@H](N=O)[C@H]1C=CNBC1  59 ± 4
B1CC=C=CN1.N=N/C=N/O>>B1CC=CC=[NH+]1.N=N/C=N/[O-]  62 ± 3
CCOC(=N)N.OP1C2CN21>>CCOC(=N)NP(O)N1CC1  165 ± 3
C=NCCN(C)C(C)OC>>C=NCCN(C)CC.C=O  216 ± 3
C=NCCN(C)C(C)OC>>C/C=N\C.C=CN=C.CO  237 ± 3